Isomers by computed energy, kcal/mol (gas phase, no zero-point energy; best shapes found; ±0.5 kcal/mol)

| isomer | energy |
|---|---|
| COCC(=O)C(C)(O)O | 0 |
| CO/C=C(/O)C(C)(O)O | 9 |
| COC[C@]1(O)O[C@]1(C)O | 15 |

---

| isomer | energy |
|---|---|
| CC(=S)/N=C/C=O | 0 |
| CC(=S)/N=C\C=O | 4 |
| O=CC/N=C/C=S | 9 |
| O=CC/N=C1\CS1 | 15 |
| O/C=C/N=C1\CS1 | 19 |
| O=CCN=C=CS | 20 |